Addition: 10 computed examples (gas phase, no zero-point energy; relative to separate molecules; closed-shell steps only)

reaction energy in kcal/mol
CC1(N)C=CC1.OC#C[SiH3] | C[C@]1(N)C[C@H](C(O)=C=[SiH2])C1 | -22.0 ± 0.7
C=CS/C=C/S.CSCN=S | CS/C=N/SCCS/C=C/S | -47.5 ± 2.2
C=CNNC.OC#CSCO | C=C(NNC)C(O)[C]SCO | -2.4 ± 0.8
BOC(=C)C.C=C1NS1 | C=C(C)OBC1(C)NS1 | -48.3 ± 0.7
O=C1C=NO1.OC=S | O=CSC1NOC1=O | -24.6 ± 0.6
C=CCC(=S)S.O=NC(O)NO | C[C@@H](CC(=S)S)O[C@@H](N=O)NO | -13.9 ± 0.8
C[C@@H]1[C@H]2C(=S)[C@@H]12.PCS/C=C/S | C[C@@H]1[C@@H]2[C@H]1[C@]2(S)[C@@H](C=S)SCP | -20.0 ± 0.9
C=C=C/C=C/N.CC1(F)CCC1 | C=C/C=C\C(N)CC1(F)CCC1 | -28.1 ± 0.8
C=CS/C=C/S.CSCN=S | CS/C=N/SC(C)S/C=C/S | -46.0 ± 2.1
C1=C[C@H]2C[C@@H]1C2.CB(C)N=C=N | CB(C)N=C=N[C@@H]1C[C@H]2C[C@@H]1C2 | -32.0 ± 0.8